Addition, calculated barrier and reaction energy (gas phase, no zero-point energy; relative to separate molecules; closed-shell steps only; ±0.8 kcal/mol)

barrier, reaction energy in kcal/mol
FC#COCP.OC1=COC1F>>O=C1[C@@H](F)O[C@@H]1/C(=C/F)OCP  15.7  -84.7
CSC1=C(C)N1.N#CC1O[SiH2]1>>CS[C@@]1(N=C=C2O[SiH2]2)N[C@H]1C  26.8  -25.4
C/C(O)=C(\O)P.ClC1=CCSS1>>CC(=O)[C@@](O)(P)[C@]1(Cl)CCSS1  26.9  -33.8
N=c1ocno1.NC(Cl)=C=O>>N=C1ONC(C(=O)C(=N)Cl)O1  30.7  -23.7
C=C(Cl)C(C)Cl.CC(=N)C(P)S>>C/C(Cl)=C(\Cl)CN[C@@H](C)[C@H](P)S  38.5  -11.5
CC1OC=CS1.Cc1cnco1>>CC1OC(Cc2cnco2)[CH-][SH+]1  79.0  36.2